[R]CC(=O)O with hydroxyborane (addition): computed barriers against R (electronic energies, gas phase; relative to separate molecules; lowest routes found; ±0.03 eV)

R = aminomethyl: BO.NCCC(=O)O → NCCC(O)OBO

R,barrier / eV,reaction energy / eV
chloro,0.60,-1.71
methylsulfonyl,0.63,-1.55
propynyl,0.65,-1.67
aminomethyl,0.66,-1.74
dimethylamino,0.71,-1.70
cyclobutyl,0.75,-1.54
dihydroxyboryl,0.77,-1.55